Calculated reactions, lowest barriers found (gas phase, no zero-point energy; products apart; closed-shell steps only; machine-learned potential, ±0.4 kcal/mol)

{"reactant": "CC(C)(C)C(F)CCO", "reactions_kcal_mol": [{"product": "CC(C)(C)/C=C\\CO.F", "barrier": 63.5, "reaction_energy": 20.0, "type": "loss of hydrogen fluoride"}, {"product": "C=CC(F)C(C)(C)C.O", "barrier": 70.5, "reaction_energy": 13.4, "type": "loss of water"}, {"product": "C=O.CC(F)C(C)(C)C", "barrier": 97.4, "reaction_energy": 18.7, "type": "loss of formaldehyde"}, {"product": "CC1(C)CCCC1F.O", "barrier": 99.5, "reaction_energy": -3.6, "type": "loss of water"}]}


{"reactant": "OCCC(O)F", "reactions_kcal_mol": [{"product": "F.O=CCCO", "barrier": 45.2, "reaction_energy": 10.6, "type": "loss of hydrogen fluoride"}, {"product": "F.O/C=C/CO", "barrier": 56.2, "reaction_energy": 20.4, "type": "loss of hydrogen fluoride"}, {"product": "F.O/C=C\\CO", "barrier": 61.3, "reaction_energy": 18.1, "type": "loss of hydrogen fluoride"}, {"product": "C=CC(O)F.O", "barrier": 70.2, "reaction_energy": 15.0, "type": "loss of water"}, {"product": "F.O[C@@H]1C[C@@H]1O", "barrier": 73.8, "reaction_energy": 31.9, "type": "loss of hydrogen fluoride"}, {"product": "O.OC/C=C/F", "barrier": 79.4, "reaction_energy": 24.3, "type": "loss of water"}, {"product": "O.OC/C=C\\F", "barrier": 81.2, "reaction_energy": 24.3, "type": "loss of water"}, {"product": "O=C(F)CCO.[H][H]", "barrier": 89.7, "reaction_energy": 14.4, "type": "loss of hydrogen"}, {"product": "CCO.O=CF", "barrier": 90.7, "reaction_energy": 9.8, "type": "loss of ethanol"}, {"product": "C=O.CC(O)F", "barrier": 93.6, "reaction_energy": 18.7, "type": "loss of formaldehyde"}]}